Calculated reactions, lowest barriers found (gas phase, electronic energies; products apart; closed-shell steps only; from a machine-learned potential)

{
  "reactant": "N#CCC(=O)C(O)C#N",
  "reactions_kcal_mol": [
    {
      "product": "N#CC[C@]1(O)O[C@@H]1C#N",
      "barrier": 57,
      "reaction_energy": 16,
      "error": 1
    },
    {
      "product": "N#CC1OC(=N)CC1=O",
      "barrier": 61,
      "reaction_energy": -2,
      "error": 1
    },
    {
      "product": "N#C/C=C(/[O-])C(O)C#[NH+]",
      "barrier": 66,
      "reaction_energy": 45,
      "error": 1,
      "type": "[1,5] hydrogen shift"
    },
    {
      "product": "N#C/C=C(/O)C(O)C#N",
      "barrier": 66,
      "reaction_energy": 6,
      "error": 1,
      "type": "[1,3] hydrogen shift"
    },
    {
      "product": "N#C/C(O)=C(/[O-])CC#[NH+]",
      "barrier": 68,
      "reaction_energy": 52,
      "error": 2,
      "type": "[1,5] hydrogen shift"
    },
    {
      "product": "N#CC/C(O)=C(\\O)C#N",
      "barrier": 70,
      "reaction_energy": 5,
      "error": 1,
      "type": "[1,3] hydrogen shift"
    },
    {
      "product": "CC#N.N#CC=O.[C-]#[O+]",
      "barrier": 70,
      "reaction_energy": 18,
      "error": 1
    }
  ]
}

{
  "reactant": "O=C(CC1CC1)C(O)C(F)F",
  "reactions_kcal_mol": [
    {
      "product": "O[C@]1(CC2CC2)O[C@@H]1C(F)F",
      "barrier": 54,
      "reaction_energy": 19,
      "error": 1
    },
    {
      "product": "F.O=C(CC1CC1)/C(O)=C/F",
      "barrier": 70,
      "reaction_energy": 15,
      "error": 1,
      "type": "loss of hydrogen fluoride"
    },
    {
      "product": "O/C(CC1CC1)=C(/O)C(F)F",
      "barrier": 71,
      "reaction_energy": 12,
      "error": 1,
      "type": "[1,3] hydrogen shift"
    },
    {
      "product": "F.O=C(CC1CC1)/C(O)=C\\F",
      "barrier": 75,
      "reaction_energy": 17,
      "error": 1,
      "type": "loss of hydrogen fluoride"
    },
    {
      "product": "O=CCC1CC1.OC=C(F)F",
      "barrier": 84,
      "reaction_energy": 40,
      "error": 1
    },
    {
      "product": "O=CC(F)F.O=CCC1CC1",
      "barrier": 108,
      "reaction_energy": 28,
      "error": 1
    }
  ]
}

{
  "reactant": "O=C(CS)C(O)[N+](=O)[O-]",
  "reactions_kcal_mol": [
    {
      "product": "O=CC(=O)CS.O=NO",
      "barrier": 24,
      "reaction_energy": 12,
      "error": 1
    },
    {
      "product": "O=CC(O)(CS)ON=O",
      "barrier": 35,
      "reaction_energy": -1,
      "error": 1
    },
    {
      "product": "O=C1CS[N+]([O-])(O)C1O",
      "barrier": 41,
      "reaction_energy": 21,
      "error": 1
    },
    {
      "product": "O=C(CS)O/[N+]([O-])=C\\O",
      "barrier": 48,
      "reaction_energy": 11,
      "error": 1,
      "type": "[1,3] shift of a group"
    },
    {
      "product": "O=NOC(O)C(=O)CS",
      "barrier": 53,
      "reaction_energy": -4,
      "error": 1,
      "type": "[1,2] shift of a group"
    },
    {
      "product": "O=CC(O)(S)CON=O",
      "barrier": 59,
      "reaction_energy": 4,
      "error": 1
    },
    {
      "product": "O=C(CS)/C(O)=[N+](/[O-])O",
      "barrier": 62,
      "reaction_energy": 4,
      "error": 1,
      "type": "[1,3] hydrogen shift"
    },
    {
      "product": "O=C(C=[SH+])C(O)N([O-])O",
      "barrier": 66,
      "reaction_energy": 40,
      "error": 2,
      "type": "[1,5] hydrogen shift"
    },
    {
      "product": "O=NC(O)C(=O)C[SH]=O",
      "barrier": 66,
      "reaction_energy": 16,
      "error": 1,
      "type": "[1,5] shift of a group"
    }
  ]
}